Calculated start, saddle point and product (electronic energies, gas phase; machine-learned potential, ±0.6 kcal/mol)

C[C@@H](S)N[C@@]12C[C@@H]1O2 → C=C(C=O)NC(C)S

Reactant (Å):
C 0.5 1.0 2.3
C -0.3 0.6 1.1
S -0.8 2.1 0.3
N 0.6 -0.2 0.2
C -0.0 -0.7 -0.9
C -0.1 -0.3 -2.3
C 0.2 -1.7 -1.9
O -0.9 -1.9 -1.0
H -0.1 1.5 3.0
H 1.4 1.6 2.1
H 0.9 0.0 2.8
H -1.2 0.1 1.4
H -1.6 1.6 -0.6
H 1.0 -1.0 0.8
H -1.1 -0.1 -2.8
H 0.7 0.3 -2.7
H 1.0 -2.4 -2.1

Transition state (Å), 8.7 kcal/mol above it:
C 0.2 0.9 2.4
C -0.2 0.8 0.9
S -0.1 2.5 0.2
N 0.7 -0.1 0.2
C 0.3 -0.7 -0.9
C -0.5 -0.6 -2.1
C 0.3 -1.9 -1.7
O -0.5 -2.5 -0.8
H -0.5 1.6 2.9
H 1.2 1.3 2.5
H 0.1 -0.1 2.8
H -1.2 0.5 0.8
H -0.6 2.2 -1.0
H 1.5 -0.5 0.7
H -1.6 -0.7 -2.1
H -0.0 -0.0 -2.9
H 1.1 -2.4 -2.3

Product (Å), at -63.7 kcal/mol:
C -0.5 0.7 2.3
C -0.4 0.7 0.8
S 0.5 2.3 0.4
N 0.2 -0.5 0.3
C 0.2 -0.7 -1.0
C -0.6 -0.1 -2.0
C 1.1 -1.8 -1.4
O 1.9 -2.3 -0.7
H -1.0 1.5 2.7
H 0.5 0.6 2.8
H -1.1 -0.2 2.6
H -1.4 0.8 0.4
H 0.5 2.1 -0.9
H 1.0 -0.8 0.8
H -1.3 0.7 -1.8
H -0.5 -0.5 -3.0
H 1.1 -2.0 -2.5

Changing bonds at start, saddle and product (Å; atoms numbered as listed): C5–O8 1.48, 1.97, 2.37; C6–C7 1.50, 1.56, 2.42


CC/C(S)=N\COCBr → CCC(=S)NCOCBr ([1,3] hydrogen shift)

Reactant (Å):
C 1.8 -0.5 1.2
C 1.4 0.8 0.4
C 0.9 0.5 -1.0
S 2.1 -0.0 -2.1
N -0.3 0.6 -1.4
C -1.4 1.0 -0.4
O -1.5 0.1 0.7
C -2.3 -1.0 0.5
Br -1.4 -2.5 -0.4
H 2.5 -1.1 0.6
H 2.2 -0.2 2.1
H 0.9 -1.1 1.3
H 2.3 1.4 0.3
H 0.7 1.4 0.9
H 1.2 -0.3 -3.1
H -2.3 1.0 -1.0
H -1.1 2.0 -0.0
H -3.2 -0.8 -0.1
H -2.6 -1.4 1.5

Transition state (Å), 25.7 kcal/mol above it:
C 2.4 -0.2 1.2
C 1.6 0.9 0.5
C 0.9 0.3 -0.7
S 1.7 -0.5 -2.0
N -0.4 0.4 -1.1
C -1.4 0.9 -0.3
O -2.0 -0.1 0.6
C -2.7 -1.1 -0.1
Br -1.5 -2.6 -0.5
H 3.2 -0.5 0.5
H 2.9 0.2 2.1
H 1.8 -1.1 1.5
H 2.2 1.7 0.2
H 0.8 1.2 1.2
H 0.1 -0.3 -2.2
H -2.2 1.3 -0.9
H -1.1 1.7 0.4
H -3.1 -0.8 -1.1
H -3.4 -1.5 0.5

Product (Å), at -10.5 kcal/mol:
C 2.3 -0.4 1.2
C 1.4 0.6 0.5
C 1.0 0.2 -0.9
S 2.0 -0.5 -2.0
N -0.3 0.5 -1.3
C -1.3 1.0 -0.4
O -1.8 0.1 0.6
C -2.5 -0.9 0.1
Br -1.4 -2.5 -0.5
H 3.2 -0.7 0.6
H 2.6 -0.0 2.1
H 1.7 -1.3 1.4
H 2.0 1.6 0.4
H 0.6 0.9 1.1
H -0.5 0.2 -2.2
H -2.1 1.3 -1.1
H -1.0 1.9 0.1
H -3.1 -0.7 -0.7
H -3.1 -1.3 0.9

Bond lengths, start to saddle to product (Å; atoms in order): S4–H15 1.34, 1.64, 2.63; N5–H15 2.48, 1.39, 1.01


C=C=C(CCC)C([SiH3])ON → C=C/C(=C\[SiH3])CCC.N=O

Reactant (Å):
C -0.5 1.6 2.5
C -0.2 0.9 1.4
C 0.0 0.2 0.3
C 0.7 0.8 -0.9
C -0.3 1.0 -2.0
C 0.3 1.6 -3.3
C -0.3 -1.3 0.3
Si -1.4 -1.9 1.7
O 0.9 -2.1 0.1
N 1.9 -1.9 1.2
H 0.2 1.7 3.3
H -1.5 2.1 2.6
H 1.2 1.7 -0.6
H 1.5 0.1 -1.2
H -1.1 1.7 -1.7
H -0.8 0.1 -2.3
H 0.8 2.5 -3.1
H 1.1 0.9 -3.7
H -0.4 1.7 -4.1
H -0.8 -1.5 -0.6
H -1.7 -3.3 1.4
H -2.6 -1.2 1.8
H -0.7 -1.8 3.0
H 1.4 -2.3 2.0
H 2.0 -0.9 1.3

Transition state (Å), 35.9 kcal/mol above it:
C 0.2 1.4 2.4
C 0.4 0.5 1.5
C -0.0 0.1 0.2
C 0.6 0.7 -1.0
C -0.5 1.0 -2.1
C 0.2 1.6 -3.3
C -0.6 -1.2 0.1
Si -1.5 -2.1 1.5
O 1.2 -2.2 0.8
N 1.7 -1.5 1.8
H 0.8 1.4 3.3
H -0.7 2.1 2.4
H 1.1 1.7 -0.8
H 1.3 0.1 -1.4
H -1.2 1.7 -1.7
H -1.0 0.1 -2.4
H 0.6 2.6 -3.1
H 0.9 1.0 -3.8
H -0.6 1.8 -4.1
H -0.7 -1.6 -0.8
H -1.7 -3.4 1.1
H -2.8 -1.4 1.8
H -0.7 -2.0 2.8
H 1.2 -1.8 2.7
H 1.5 -0.3 1.7

Product (Å), at 2.9 kcal/mol:
C 0.1 0.9 2.7
C 0.7 0.6 1.5
C -0.0 0.3 0.2
C 0.6 0.9 -1.0
C -0.1 0.7 -2.3
C 0.6 1.4 -3.5
C -1.1 -0.5 0.2
Si -1.9 -1.5 1.6
O 1.2 -2.9 0.8
N 1.8 -2.3 1.7
H 0.7 1.1 3.5
H -0.9 0.9 2.8
H 0.7 2.0 -0.8
H 1.6 0.6 -1.1
H -1.2 1.0 -2.2
H -0.2 -0.4 -2.5
H 0.6 2.5 -3.3
H 1.6 1.1 -3.6
H 0.0 1.2 -4.4
H -1.6 -0.6 -0.8
H -2.6 -2.6 1.0
H -2.9 -0.7 2.3
H -0.9 -1.9 2.6
H 1.2 -2.1 2.5
H 1.8 0.6 1.4

Changing bonds at start, saddle and product (Å; atoms numbered as listed): C7–O9 1.45, 2.22, 3.39; N10–H25 1.02, 1.22, 2.97; C2–H25 2.86, 1.41, 1.09